Loss of water, calculated (gas phase, no zero-point energy; products apart; closed-shell steps only; from a machine-learned potential)

(barrier, reaction energy; kcal/mol)
- C=N[C@@](O)(S)C[C@@H]1C[C@H]1C → C=NC(=S)C[C@@H]1C[C@H]1C.O: 37.6 ± 0.7, 7.9 ± 0.7
- C=C(C)C(Cl)N(N)O → C=C(C)/C(Cl)=N/N.O: 43.0 ± 0.6, -32.1 ± 0.6
- C=NNC(O)C1CC1 → C=N/N=C/C1CC1.O: 53.9 ± 0.6, 7.6 ± 0.6
- O[C@@H]1C=C[C@@H](Br)[C@H]1S → O.SC1=CC=CC1Br: 66.3 ± 0.6, 9.0 ± 0.6
- OCC/C=C/CC(F)(F)F → C=C/C=C/CC(F)(F)F.O: 69.5 ± 0.7, 9.1 ± 0.7
- CCN(C)P(CC)C(C)CO → C=C(C)P(CC)N(C)CC.O: 69.8 ± 0.8, 9.6 ± 0.8
- CSC(C)(C)CC(C)(O)O → C=C(O)CC(C)(C)SC.O: 70.1 ± 0.7, 20.6 ± 0.7
- OC(CF)(CS)CCP → FC/C(=C/S)CCP.O: 70.6 ± 0.6, 14.3 ± 0.6
- O=C(Cl)CCCO → C=CCC(=O)Cl.O: 71.4 ± 0.5, 13.4 ± 0.5
- C=CC(C)(O)/C(C)=C/CS → C=C=C(C)/C(C)=C/CS.O: 76.2 ± 0.7, 19.3 ± 0.7
- C[C@@H](O)[C@H](O)C=S → CC(O)C=C=S.O: 78.5 ± 0.5, 13.6 ± 0.5
- CC(=O)C(=O)CCC(=O)O → CC(=O)C(=O)CC=C=O.O: 79.9 ± 0.4, 40.5 ± 0.4
- CC(C)(C)C/C=C/O → C#CCC(C)(C)C.O: 83.3 ± 0.3, 25.4 ± 0.3
- CC/N=C(/O)C(C)C → CCN=C=C(C)C.O: 86.8 ± 0.6, 32.2 ± 0.6
- C=N/C=C(/O)C(C)C(C)(C)O → C=NC=C=C(C)C(C)(C)O.O: 89.8 ± 0.8, 30.3 ± 0.8